Isomers, calculated energies in kcal/mol (electronic energies, gas phase; best shapes found; ±1 kcal/mol)

CC(=O)N=C=CCc1ccc(Cl)cc1  0
CC(=O)/N=C1/CC1c1ccc(Cl)cc1  10
CC(=O)NC1=CC1c1ccc(Cl)cc1  14
C/C(O)=N\C1=CC1c1ccc(Cl)cc1  26
CC(=O)N=C=C/C=C1\C=CC(Cl)=CC1  27

---

NC1=C2CCC[SiH]2CC1  0
C=C(C#N)[SiH](CC)CC  4
C=C[SiH](CC)CCC#N  8
C=C1C(=N)CC[SiH]1CC  8